Calculated reactions (gas phase, electronic energies; relative to the pair in contact; machine-learned potential, ±0.03 eV)

Start: C=C/C=C\CC#N.[CH2-]C#N
→ N#CC[CH-]/C=C\CCC#N: activation energy 0.30 eV
→ C=CC([CH-]CC#N)CC#N: activation energy 0.60 eV
→ [CH2-]C(/C=C\CC#N)CC#N: activation energy 0.76 eV